Computed reactions and barriers (gas phase, no zero-point energy; products apart; closed-shell steps only; machine-learned potential, ±0.6 kcal/mol)

CO[CH:2](C=[CH2:1])[O:3]C(C)=[NH:4]>>CO/[CH:2]=C/[CH2:1][NH:4]C(C)=[O:3]
broken C2–O3; formed C1–N4
ΔE -15 kcal/mol; Ea = 34 kcal/mol

CC(=N)O[CH:2](C=[CH2:1])[O:3][CH3:4]>>CC(=N)O/[CH:2]=C\[CH3:1].[O:3]=[CH2:4]
broken C2–O3, C4–H5; formed C1–H5
ΔE 12 kcal/mol; Ea = 52 kcal/mol

C=[CH:1][CH:2](OC)[O:3]C(C)=[NH:4]>>C=[C:1]=[CH:2]OC.CC(=[O:3])[NH2:4]
broken C1–H5, C2–O3; formed N4–H5
ΔE 19 kcal/mol; Ea = 53 kcal/mol

CO[CH:3]([CH:2]=[CH2:1])[O:4]C(C)=[NH:5]>>CO[C@H:3]1[CH2:1][C@H:2]1[NH:5]C(C)=[O:4]
broken C3–O4; formed C1–C3, C2–N5
ΔE -4 kcal/mol; Ea = 56 kcal/mol

C=CC(OC)[O:1][C:2](=N)[CH3:3]>>C=CC(OC)[OH:1].N=[C:2]=[CH2:3]
broken O1–C2, C3–H4; formed O1–H4
ΔE 35 kcal/mol; Ea = 83 kcal/mol

* * *

c1ccc(OC(OC(=[NH:3])[CH3:4])[CH:2]=[CH2:1])cc1>>c1ccc(O[C@H]2OC(=[CH2:4])[NH:3][C@H:2]2[CH3:1])cc1
broken C4–H5; formed C1–H5, C2–N3
ΔE -5 kcal/mol; Ea = 58 kcal/mol

C=CC(Oc1ccccc1)O[C:1](=[NH:2])[CH3:3]>>C=CC(Oc1ccccc1)O[C:1]#[N:2].[CH4:3]
broken C1–C3, N2–H4; formed C3–H4
ΔE 26 kcal/mol; Ea = 108 kcal/mol